O=CF with 16 partners: lowest computed barriers found (gas phase, no zero-point energy; reactants and products apart; ±0.5 kcal/mol)

| partner | products | barrier (kcal/mol) | reaction energy (kcal/mol) |
|---|---|---|---|
| phosphaethene | O=CCPF | 35 | -35 |
| ammonia | F.NC=O | 25 | -8 |
| formic acid | O=COC(O)F | 13 | -5 |
| 1,3-butadiene | FC1CC=CCO1 | 30 | -17 |
| 2-methoxybutadiene | COC1=CCOC(F)C1 | 27 | -18 |
| hydrogen sulfide | F.O=CS | 41 | 0 |
| hydrogen bromide | OC(F)Br | 30 | -2 |
| pyridine | F[C@H]1O[C@H]2C=C[C@@H]1C=N2 | 42 | +22 |
| hydrazine | F.NNC=O | 16 | -14 |
| formonitrile oxide | FC1OC=NO1 | 18 | -32 |
| hydrogen fluoride | OC(F)F | 39 | -8 |
| pyrrole | F.O=Cn1cccc1 | 41 | -5 |
| furan | F[C@H]1O[C@H]2C=C[C@@H]1O2 | 30 | +13 |
| dimethylborane | CB(C)OCF | 9 | -46 |
| hydrogen chloride | F.O=CCl | 34 | +4 |
| imidazole | F[C@H]1O[C@@H]2C=N[C@H]1N2 | 32 | +20 |